Calculated reaction energies (gas phase, electronic energies; relative to separate molecules; from a machine-learned potential, ±3 kJ/mol)

product, reaction energy (kJ/mol)

From CN(N)[SiH3].O=C1[C@@H]2C[C@]12O
CN([SiH3])NC(=O)C1(O)CC1	-241